Calculated reaction path (gas phase, electronic energies; from a machine-learned potential, ±0.6 kcal/mol)

C/N=C/C1=COC1C → C/C=C(C=O)\C=N\C (ring opening)

17
reactant, positions in Å
C 2.825 -0.972 0.318
N 1.566 -0.258 0.273
C 0.505 -0.965 0.348
C -0.794 -0.358 0.316
C -2.083 -0.745 0.344
O -2.676 0.488 0.261
C -1.298 1.059 0.224
C -1.048 1.833 -1.034
H 3.422 -0.592 1.146
H 3.382 -0.776 -0.598
H 2.702 -2.054 0.435
H 0.544 -2.058 0.438
H -2.670 -1.648 0.408
H -1.155 1.649 1.128
H 0.005 2.107 -1.076
H -1.653 2.738 -1.058
H -1.286 1.220 -1.902

17
transition state, 24.4 kcal/mol above the reactant
C 2.271 -1.218 1.345
N 1.015 -0.841 0.735
C 1.079 -0.022 -0.245
C -0.087 0.465 -0.932
C -0.261 1.469 -1.858
O -1.497 1.845 -1.843
C -1.479 0.194 -0.667
C -2.057 0.037 0.683
H 2.351 -2.305 1.364
H 3.143 -0.807 0.823
H 2.289 -0.876 2.380
H 2.042 0.360 -0.608
H 0.438 1.903 -2.569
H -2.071 -0.171 -1.496
H -3.143 0.069 0.665
H -1.733 -0.946 1.040
H -1.657 0.770 1.378

17
product, -18.7 kcal/mol relative to the reactant
C 2.276 -0.801 1.367
N 0.948 -0.521 0.861
C 0.880 0.167 -0.209
C -0.372 0.544 -0.867
C -0.232 1.347 -2.108
O -1.153 1.756 -2.777
C -1.616 0.235 -0.447
C -1.977 -0.552 0.764
H 2.424 -1.881 1.387
H 3.072 -0.339 0.773
H 2.345 -0.448 2.395
H 1.796 0.521 -0.704
H 0.809 1.566 -2.407
H -2.415 0.609 -1.076
H -3.055 -0.635 0.869
H -1.536 -1.548 0.717
H -1.555 -0.094 1.658

Bond lengths, start to saddle to product (Å; atoms in order): O6–C7 1.49, 2.03, 2.82